Calculated reaction energies (electronic energies, gas phase; relative to separate molecules; products apart, ions in contact)

reaction, reaction energy (eV)
CC1CN(S)N1S>>CC(CN=[SH+])[N-]S,0.69 ± 0.09
CC1CN(S)N1S>>CC1C[N+]([S-])=N1.S,0.02 ± 0.02
CC1CN(S)N1S>>CC1C[NH+](S)N1[S-],1.00 ± 0.02
CC1CN(S)N1S>>CC(CN=S)NS,-0.57 ± 0.09
CC1CN(S)N1S>>CC1CN([S-])[NH+]1S,1.07 ± 0.02
NO[C@@H]1CN[C@@]2(S)NOC[C@@H]12>>NO[C@@H]1CN[C@@]2([S-])[NH2+]OC[C@@H]12,0.61 ± 0.03
NO[C@@H]1CN[C@@]2(S)NOC[C@@H]12>>NO[C@@H]1C[NH2+][C@@]2([S-])NOC[C@@H]12,0.47 ± 0.03
NO[C@@H]1CN[C@@]2(S)NOC[C@@H]12>>NC[C@@H](ON)[C@@H]1CON=C1S,0.02 ± 0.03
NO[C@@H]1CN[C@@]2(S)NOC[C@@H]12>>NO.S[C@@]12NC=C[C@@H]1CON2,0.69 ± 0.03
C/N=C(\C)C#N.SC1C=CCC1>>CC1=C=N[C@@H]2[C@@H](CC[C@@H]2S)N1C,0.80 ± 0.04
C=C1CNBNC(N)C1>>C=C(C)CNBNC=N,0.04 ± 0.03
C=C1CNBNC(N)C1>>C=C1CC=NBNC1.N,1.09 ± 0.03
C=C1CNBNC(N)C1>>C=C(C)CNB/N=C/N,0.40 ± 0.03
C=C1CNBNC(N)C1>>C=C(C)CNB/N=C\N,0.53 ± 0.03
C=C1CNBNC(N)C1>>C=C(CC=N)CNBN,0.40 ± 0.03
C=C1CNBNC(N)C1>>C=C(/C=C/N)CNBN,0.29 ± 0.03
C=C1CNBNC(N)C1>>C[C@@]12CNBN[C@@H](C1)N2,0.13 ± 0.03
C=C1CNBNC(N)C1>>C=C1[CH-]C([NH3+])NBNC1,3.08 ± 0.03
C=C1CNBNC(N)C1>>C[C@@]12C[C@H](N)NBN1C2,0.61 ± 0.03
C=CC(Br)NC(C)=O>>C=C/C=[NH+]/C(C)=O.[Br-],0.55 ± 0.03
C=CC(Br)NC(C)=O>>C=CC(Br)/N=C(\C)O,0.53 ± 0.02
C=CC(Br)NC(C)=O>>C=C1N[C@@H](Br)[C@@H](C)O1,0.42 ± 0.02
C=CC(Br)NC(C)=O>>C=CC(Br)NC(=C)O,0.99 ± 0.02
C=CC(Br)NC(C)=O>>CC1=N[C@@H](Br)[C@@H](C)O1,-0.11 ± 0.02
C=CC(Br)NC(C)=O>>CC1=NC(Br)CCO1,0.02 ± 0.02
C=CC(Br)NC(C)=O>>C=C1NC(Br)CCO1,0.53 ± 0.02
CNC(C)(F)/C(Cl)=C/OCS>>C/N=C(C)\C(Cl)=C\OCS.F,0.64 ± 0.03
CNC(C)(F)/C(Cl)=C/OCS>>C=C(NC)/C(Cl)=C/OCS.F,0.69 ± 0.03
CNC(C)(F)/C(Cl)=C/OCS>>C=S.CNC(C)(F)/C(Cl)=C/O,0.52 ± 0.03
CNC(C)(F)/C(Cl)=C/OCS>>CNC(C)(Cl)/C(F)=C\OCS,0.28 ± 0.03
CNC(C)(F)/C(Cl)=C/OCS>>C/C(F)=C(/Cl)COCS.C=N,1.07 ± 0.03
CNC(C)(F)/C(Cl)=C/OCS>>C=O.CNC(C)(F)/C(Cl)=C/S,0.32 ± 0.03
CNC(C)(F)/C(Cl)=C/OCS>>CN1[C@](C)(F)[C@]1(Cl)COCS,0.63 ± 0.03